Computed reactions, easiest found (gas phase, no zero-point energy; products apart; ±0.6 kcal/mol)

**CSC1(O)C=C1OC=O**

| product | barrier (kcal/mol) | reaction energy (kcal/mol) | kind |
|---|---|---|---|
| C#CC(=O)SC.O=CO | 20.1 | -22.1 | loss of formic acid |
| C=C(OC=O)C(=O)SC | 23.9 | -51.7 |  |
| CS.O=COC1=CC1=O | 41.6 | 8.0 | loss of methanethiol |
| CSC1C(O)=C1OC=O | 44.9 | 2.4 | [1,3] shift of a group |
| C=S.O=COC1C=C1O | 46.3 | 17.6 |  |
| CSC1=CC1=O.O=CO | 47.9 | -12.1 | loss of formic acid |